Calculated reactions, lowest barriers found (gas phase, electronic energies; products apart; closed-shell steps only)

product, barrier, reaction energy (kJ/mol)

Start: C=CC1=N[C@H](S)C=C[C@@H]1CC
C=C[C@@]12N=C(S)C[C@@H]1[C@@H]2CC	257 ± 3	25 ± 3
C=C[C@@]12N[C@H](S)C=C[C@@H]1[C@H]2C	359 ± 9	79 ± 3
C=C[C@@H]1N=C(S)C=C[C@@H]1CC	373 ± 3	1 ± 3
Start: C=C(F)N(C)C#CCl
C[N+]1=C(F)CC(Cl)=[C-]1	146 ± 2	2 ± 2
Start: COC(C)NOCP
C/C=N/OCP.CO	229 ± 2	30 ± 2
C/C=N\OCP.CO	240 ± 2	32 ± 2
CNC(OC)OCP	326 ± 2	-128 ± 2
Start: C=C(CCN)N(C)C
C=C(C)N(C)C.C=N	202 ± 2	91 ± 2
CN(C)C1(C)CCN1	240 ± 2	35 ± 2
C=CC(=C)N(C)C.N	285 ± 2	58 ± 2
C=C([CH-]CN)[NH+](C)C	301 ± 2	234 ± 2
CN(C)[C@]1(C)C[C@@H]1N	316 ± 9	35 ± 2